Reactions found by calculation (electronic energies, gas phase; products apart; closed-shell steps only; from a machine-learned potential, ±3 kJ/mol)

reactant: CC(=O)OCCC[CH2:1][O:2][N+:3](=O)[O-:4]
product: CC(=O)OCCC[CH:1]=[O:2].O=[N:3][OH:4]
bonds: broken C1–H5, O2–N3; formed O4–H5
reaction energy: -77 kJ/mol
barrier: 194 kJ/mol

reactant: COC1(C)CCC[CH2:1][N:2]1[OH:3]
product: COC1(C)CCC[CH:1]=[N:2]1.[OH2:3]
bonds: broken C1–H4, N2–O3; formed O3–H4
reaction energy: -97 kJ/mol
barrier: 280 kJ/mol

reactant: COC1(C)CCCC[N:1]1[OH:2]
product: COC1(C)CCCC[NH+:1]1[O-:2]
bonds: broken O2–H3; formed N1–H3
reaction energy: 66 kJ/mol
barrier: 331 kJ/mol

reactant: CO[C:1]1(C)CCCC[N:2]1[OH:3]
product: CO[CH:1](C)CCCC[N:2]=[O:3]
bonds: broken C1–N2, O3–H4; formed C1–H4
reaction energy: 104 kJ/mol
barrier: 437 kJ/mol

reactant: C[C+:1]1CC[CH:2](Cc2ccccc2)C1
product: C[CH:1]1CC[C+:2](Cc2ccccc2)C1
bonds: broken C2–H3; formed C1–H3
reaction energy: -11 kJ/mol
barrier: 110 kJ/mol

reactant: C[C+:1]1CC[CH:2]([CH2:3]c2cccc[cH:4]2)C1
product: C[C@:1]12CC[C@H:2](C1)[C@H:4]1C=C[CH+]C=C1[CH2:3]2
bonds: broken C2–C3; formed C1–C3, C2–C4
reaction energy: -43 kJ/mol
barrier: 198 kJ/mol